[1,3] hydrogen shift, calculated reaction energy and barrier (gas phase, no zero-point energy; closed-shell steps only; from a machine-learned potential, ±0.5 kcal/mol)

reaction energy, barrier in kcal/mol
[O-]/C=C/c1ccc(F)cc1 | O/C=[C-]/c1ccc(F)cc1 | 38.0 | 61.8
CC(C)=C(C=O)/C=C/O | CC(C)=C(C=O)CC=O | -7.9 | 59.1
CN[C@@H]1[C@@H](C[SiH3])[C@@H]1CC=O | CN[C@H]1[C@@H](/C=C/O)[C@@H]1C[SiH3] | 9.2 | 67.2
C/N=C(/C=C(\C)N)C(N)=O | C/N=C(/C=C(\C)N)C(=N)O | 11.2 | 45.5
CS(=O)/C=C/[O-] | CS([O-])=C=CO | 31.2 | 59.7
O=C(F)[SiH2]C(=S)S | O=C(F)[SiH]=C(S)S | 22.5 | 46.9
CC(C)N(C)C(=O)S | CC(C)[NH+](C)C(=O)[S-] | 11.0 | 33.5
[O-]/C=C/c1ccc(Cl)cc1 | O/C=[C-]/c1ccc(Cl)cc1 | 38.3 | 62.4
Cc1ccc(/C=C/[O-])cc1 | Cc1ccc(/[C-]=C/O)cc1 | 38.5 | 62.2
N#C/C=C/[O-] | N#C/[C-]=C/O | 34.0 | 58.6